Calculated relative energies of isomers, kcal/mol (gas phase, no zero-point energy; best shapes found; ±0.5 kcal/mol)

C[SiH](C)S < C[SiH2]SC < C[SiH2]CS
0.0, 14.7, 29.4

---

CC1=COC(N)C1 < CC(C)(C=N)C=O < CC(=C/O)/C=C/N < CC(=C=O)CCN < C[C@]1(C=O)C[C@@H]1N
0.0, 3.6, 9.1, 10.7, 11.8